Lowest calculated barriers found (electronic energies, gas phase; products apart; machine-learned potential)

Reactions of O=N[C@]12S[C@@]1(S)[C@@]2(O)F
  O=C(F)C1(S)S/C1=N/O   barrier 11 ± 1 kcal/mol, energy change -48 ± 1 kcal/mol
  O/N=C1/SC(=S)C1(O)F   barrier 17 ± 1 kcal/mol, energy change -52 ± 1 kcal/mol
  F.O=NC1=C([O-])C(S)=[S+]1   barrier 45 ± 2 kcal/mol, energy change -4 ± 2 kcal/mol